Calculated start, saddle point and product (gas phase, no zero-point energy; ±3 kJ/mol)

CCN(SC)C(F)F → C=S.CCNC(F)F

17
reactant, positions in Å
C -1.716 -0.195 1.291
C -1.163 -0.482 -0.094
N 0.295 -0.278 -0.193
S 0.901 -0.027 -1.761
C 1.269 1.747 -1.719
C 1.116 -1.078 0.627
F 0.684 -2.375 0.686
F 1.091 -0.645 1.916
H -1.340 -0.892 2.033
H -1.459 0.816 1.607
H -2.801 -0.285 1.259
H -1.422 -1.498 -0.402
H -1.601 0.202 -0.817
H 2.330 1.915 -1.885
H 0.686 2.269 -2.473
H 0.994 2.104 -0.730
H 2.141 -1.069 0.272

17
transition state, 234 kJ/mol above the reactant
C -1.696 -0.015 1.301
C -1.162 -0.382 -0.072
N 0.292 -0.169 -0.237
S 0.892 -0.179 -2.035
C 1.276 1.490 -1.830
C 1.172 -0.923 0.620
F 0.830 -2.227 0.617
F 1.072 -0.485 1.893
H -1.359 -0.702 2.070
H -1.393 0.993 1.579
H -2.785 -0.047 1.267
H -1.383 -1.419 -0.317
H -1.614 0.244 -0.840
H 2.334 1.723 -1.831
H 0.657 2.174 -2.399
H 0.674 0.968 -0.449
H 2.197 -0.814 0.280

17
product, 52 kJ/mol relative to the reactant
C -1.730 0.272 1.955
C -1.470 -0.378 0.604
N -0.108 -0.198 0.103
S 1.672 0.036 -2.771
C 2.064 1.501 -3.306
C 0.848 -1.139 0.480
F 0.535 -2.352 -0.040
F 0.917 -1.361 1.842
H -1.086 -0.149 2.721
H -1.544 1.346 1.902
H -2.769 0.131 2.251
H -1.655 -1.449 0.649
H -2.153 0.028 -0.142
H 2.807 2.116 -2.806
H 1.594 1.933 -4.184
H 0.242 0.742 0.211
H 1.840 -0.849 0.146

Changing bonds at start, saddle and product (Å; atoms numbered as listed): N3-S4 1.70, 1.90, 3.39; C5-H16 1.09, 1.59, 4.03; N3-H16 2.54, 1.22, 1.01


CC[C@@H]([C@@H](N)F)N(C)N → CC/C(=C/N)N(C)N.F (loss of hydrogen fluoride)

23
reactant, positions in Å
C -1.238 -1.726 1.313
C 0.022 -0.894 1.106
C -0.186 0.325 0.192
C 0.487 1.553 0.801
N 0.626 2.624 -0.108
F -0.313 1.903 1.916
N 0.239 0.178 -1.203
C -0.356 -0.982 -1.837
N 1.688 0.009 -1.210
H -2.022 -1.123 1.772
H -1.627 -2.119 0.375
H -1.041 -2.573 1.969
H 0.370 -0.548 2.078
H 0.828 -1.497 0.687
H -1.253 0.565 0.147
H 1.458 1.308 1.227
H -0.212 2.773 -0.651
H 0.890 3.474 0.367
H -0.080 -0.984 -2.891
H -1.439 -0.902 -1.768
H -0.038 -1.934 -1.392
H 2.046 0.958 -1.283
H 1.915 -0.429 -2.096

23
transition state, 179 kJ/mol above the reactant
C -0.799 -1.785 1.477
C 0.417 -0.938 1.117
C 0.064 0.270 0.247
C 0.427 1.573 0.752
N 0.656 2.565 -0.059
F -1.810 1.607 1.216
N 0.268 0.208 -1.192
C -0.651 -0.722 -1.832
N 1.624 -0.286 -1.465
H -1.545 -1.176 1.986
H -1.266 -2.206 0.587
H -0.516 -2.612 2.127
H 0.885 -0.587 2.040
H 1.168 -1.532 0.597
H -1.059 0.613 0.502
H 0.472 1.755 1.814
H 0.493 2.361 -1.039
H 0.652 3.512 0.272
H -0.536 -0.650 -2.914
H -1.667 -0.437 -1.566
H -0.464 -1.757 -1.530
H 2.250 0.451 -1.152
H 1.704 -0.271 -2.478

23
product, 32 kJ/mol relative to the reactant
C -0.882 -1.577 1.538
C 0.474 -0.984 1.147
C 0.415 0.240 0.267
C 0.548 1.489 0.756
N 0.674 2.623 -0.031
F -2.465 1.226 0.307
N 0.408 0.139 -1.169
C -0.449 -0.918 -1.684
N 1.783 -0.203 -1.573
H -1.489 -0.841 2.066
H -1.448 -1.908 0.671
H -0.743 -2.435 2.195
H 1.014 -0.723 2.057
H 1.080 -1.736 0.638
H -1.558 1.044 0.421
H 0.639 1.644 1.824
H 0.349 2.467 -0.976
H 0.305 3.464 0.379
H -0.406 -0.895 -2.773
H -1.473 -0.719 -1.379
H -0.140 -1.914 -1.349
H 2.346 0.575 -1.239
H 1.783 -0.099 -2.585

Changing bonds at start, saddle and product (Å; atoms numbered as listed): C3-H15 1.09, 1.20, 2.14; C4-F6 1.42, 2.28, 3.06; F6-H15 2.41, 1.44, 0.93